Easiest reactions found, calculated (electronic energies, gas phase; relative to the pair in contact; products in contact; ±0.4 kcal/mol)

Reactant: N#CC[SiH3].[Cl-]
Product: [C-]#N.[SiH3]CCl
Barrier: 51.6 kcal/mol
Reaction energy: 44.2 kcal/mol